Isomers, calculated energies in kJ/mol (electronic energies, gas phase; best shapes found; ±3 kJ/mol)

CC(=O)/C(F)=C(/C)C=O < CC(=O)/C(F)=C(\C)C=O < C=C(C=O)C(F)C(C)=O < C=C(C=O)/C(F)=C(/C)O < C=C(O)/C(F)=C(/C)C=O
0, 3, 11, 26, 37